Calculated reactions and barriers (gas phase, no zero-point energy; products apart; closed-shell steps only; machine-learned potential, ±0.4 kcal/mol)

C([CH2:1][O:3]c1cccc[cH:4]1)=[O:2] → C1=CC(=[O:3])[CH:4]([O:2]C=[CH2:1])C=C1 ([3,3] sigmatropic shift): broken C1–O3; formed O2–C4; barrier 57.2 kcal/mol, ΔE = 28.3 kcal/mol

C([CH2:1]Oc1ccccc1)=[O:2] → C(=[CH:1]\Oc1ccccc1)/[OH:2] ([1,3] hydrogen shift): broken C1–H3; formed O2–H3; barrier 70.0 kcal/mol, ΔE = 8.9 kcal/mol

O=[CH:1][CH2:2][O:3]c1cccc[cH:4]1 → C1=CC(=[O:3])[CH2:4]C=C1.O=[C:1]=[CH2:2] (loss of ketene): broken C1–H5, C2–O3; formed C4–H5; barrier 74.2 kcal/mol, ΔE = 28.1 kcal/mol